Calculated reactions, lowest barriers found (gas phase, electronic energies; relative to separate molecules; machine-learned potential, ±0.8 kcal/mol)

reaction, barrier, reaction energy (kcal/mol)
C/C=C1/OS1.CN(S)C(=O)Br>>C=C[C@@]1([C@](O)(Br)N(C)S)OS1  50  -9